Calculated reactions, lowest barriers found (electronic energies, gas phase; products apart; closed-shell steps only; machine-learned potential)

# C=C1C=C(C#CCC)NC1O
→ C=C1C=NC(C#CCC)=C1.O: Ea = 54.9 ± 0.8 kcal/mol; ΔE = 10.9 ± 0.8 kcal/mol  (loss of water)
→ CCC#CC1=NC(O)C(C)=C1: Ea = 85.5 ± 0.8 kcal/mol; ΔE = -2.5 ± 0.8 kcal/mol  ([1,5] hydrogen shift)
→ C=C(C=O)C1C(=N)/C1=C\CC: Ea = 90.3 ± 2.2 kcal/mol; ΔE = 24.1 ± 0.8 kcal/mol

* * *

# C=C1CC1(CC)SNC
→ C=C(C)C(=S)CC.C=N: Ea = 53.3 ± 0.6 kcal/mol; ΔE = -11.0 ± 0.6 kcal/mol
→ C=C.CNSC1=C(C)C1: Ea = 69.5 ± 0.6 kcal/mol; ΔE = 36.7 ± 0.6 kcal/mol  (loss of ethylene)
→ C#CC(C)(CC)SNC: Ea = 83.5 ± 2.1 kcal/mol; ΔE = -2.8 ± 0.6 kcal/mol

* * *

# C[C@](N)(O)C[C@@](C)(O)Cl
→ CC(=O)CC(C)(N)O.Cl: Ea = 33.0 ± 0.6 kcal/mol; ΔE = 4.5 ± 0.6 kcal/mol  (loss of hydrogen chloride)
→ CC(=O)CC(C)(O)Cl.N: Ea = 37.7 ± 0.6 kcal/mol; ΔE = 3.8 ± 0.6 kcal/mol  (loss of ammonia)
→ CC(=N)CC(C)(O)Cl.O: Ea = 55.1 ± 0.6 kcal/mol; ΔE = 6.5 ± 0.6 kcal/mol  (loss of water)
→ C.CC(O)(Cl)CC(N)=O: Ea = 82.3 ± 0.7 kcal/mol; ΔE = -9.1 ± 0.6 kcal/mol  (loss of methane)

* * *

# C[C@H]1C(=C(F)Cl)[C@@H]1C
→ C=C/C(=C\C)C(F)Cl: Ea = 72.7 ± 0.6 kcal/mol; ΔE = -19.0 ± 0.6 kcal/mol
→ C[C@@H](Cl)[C@@H](C)C#CF: Ea = 74.8 ± 2.1 kcal/mol; ΔE = 10.2 ± 0.6 kcal/mol
→ C/C=C(C)\C=C(\F)Cl: Ea = 76.2 ± 0.7 kcal/mol; ΔE = -17.5 ± 0.6 kcal/mol